Isomers by computed energy, kcal/mol (gas phase, electronic energies; best shapes found; from a machine-learned potential)

isomer,energy
NCC=C=NCC=O,0.0
CC(O)N=C=C=CN,4.7 ± 0.6
NC=C=C=NCCO,9.9 ± 0.6
NCC#CN1CC1O,31.7 ± 0.6

---

isomer,energy
C/C=C(\S)C(=S)Br,0.0
C/C=C(/S)C(=S)Br,4.4 ± 0.5
C=C/C(S)=C(\S)Br,7.4 ± 0.5
SC1=CCC1(S)Br,12.8 ± 0.5
C/C=C(\[S-])C(=[SH+])Br,37.9 ± 2.1

---

isomer,energy
CCCCC(N)=O,0.0
NC1(O)CCCC1,11.2 ± 0.5
CCCCC(=N)O,11.2 ± 0.5
CCC/C=C(/N)O,24.3 ± 0.5

---

isomer,energy
C=C/N=C(C)\C=C\C,0.0
C=C/N=C(C)\C=C/C,1.7 ± 0.6
C/C=C1\C(C)=NC1C,2.5 ± 0.6
CC=C=C(C)/N=C\C,15.7 ± 0.6
CC/N=C(/C)C1=CC1,34.5 ± 0.6